Isomers, calculated energies in kJ/mol (gas phase, electronic energies; best shapes found; from a machine-learned potential)

isomer,energy
N/C(=C\Cl)N=C=S,0
N=C1N[C]SC1Cl,96 ± 2
[C-]#[N+]C(N)(Cl)C=S,139 ± 2
NC1=N[C]SC1Cl,150 ± 2

isomer,energy
CC(N)C#CC(=O)Cl,0
CC(N)C(=O)C#CCl,48 ± 2
CC(N)=C=C=C(O)Cl,78 ± 2
[NH2+]=CCC=C=C([O-])Cl,134 ± 2
CC1NC1=C=C(O)Cl,151 ± 2
NC1CC1=C=C(O)Cl,151 ± 2
CC1[C-]=C(C(=O)Cl)[NH2+]1,189 ± 2

isomer,energy
S=C=C=CCl,0
C#CC(=S)Cl,10 ± 1
S=CC#CCl,40 ± 1

isomer,energy
CCC1OP=C(C)S1,0
CCC1OP=CCS1,20 ± 2
CC[C@@H]1OP2C[C@H]2S1,25 ± 2
CCC1O[P-]CC=[S+]1,207 ± 9

isomer,energy
B/C(CN)=C(\F)N=C,0
BC1(/C(F)=N/C)CN1,22 ± 2
BC1=C(F)N(C)NC1,27 ± 2
[BH2-]=C1C[NH+]=NC1(C)F,126 ± 3

isomer,energy
O=C1CC(=S)S1,0
O=C=CC(=S)S,47 ± 2
O=C1C=C(S)S1,51 ± 2

isomer,energy
CC1(C)CC(=O)C(=O)OC=N1,0
CC1(CC(=O)C(=O)O)CC=N1,36 ± 3
C=C1CCNOC(=O)C(=O)C1,146 ± 3
CC1C/C=N/OC(=O)C(=O)C1,150 ± 3
CC12CCN1OC(=O)C(=O)C2,169 ± 3
CC1(N=O)CCC(=O)C(=O)C1,171 ± 3

isomer,energy
CC1OC=NC=C1C(=O)F,0
CC1=C(C(=O)F)CN=CO1,1 ± 3
C[C@@]12O[C@@H]1N=C[C@@H]2C(=O)F,82 ± 3
C=C=C(C/N=C\O)C(=O)F,133 ± 3

isomer,energy
O=Cc1oc[nH+]c1[S-],0
O=C=C1OCNC1=S,35 ± 2
O=C=C1OCN=C1S,64 ± 2
N=COC(=C=O)C=S,82 ± 2

isomer,energy
CS[C@@H](C)[C@@](C)(S)CF,0
CS[C@](C)(CF)[C@@H](C)S,7 ± 3
CS[C@@H](C)[C@H](CF)CS,15 ± 3